Calculated barriers (gas phase, electronic energies; relative to separate molecules; closed-shell steps only)

product, barrier (kJ/mol)

C=P.N#Cc1ccc(C=C=O)cc1
N#Cc1ccc(C2PCC2=O)cc1	86 ± 4  ([2+2] cycloaddition)
N#C[C@]12C=C[C@](C=C=O)(C=C1)PC2	92 ± 4  ([4+2] cycloaddition)
C=PC(C=O)c1ccc(C#N)cc1	131 ± 4  (addition)
CPC1C=C(C#N)C=CC1=C=C=O	132 ± 4  (addition)
O=C=CC1=CC2CPN=C=C2C=C1	145 ± 4  ([4+2] cycloaddition)
C=PO/C=C\c1ccc(C#N)cc1	152 ± 4  (addition)


CC#C[C@@](C)(C=S)[C@H]1NO1
CC(=C=C(C)NC=O)C=S	163 ± 3
CC#CC(C)(C=S)C(N)=O	169 ± 9
CC(=C=C(C)OC=N)C=S	173 ± 3


CBC.O=C=CO
CB(C)O/C=C\O	13 ± 2  (addition)
CBO/C(C)=C\O	69 ± 2


CC#C/C=C/N(C)C.P
CC=C=CC(P)N(C)C	139 ± 3  (addition)
CC(P)=C=CCN(C)C	203 ± 9  (addition)
C/C(P)=C\C=C\N(C)C	210 ± 3  (addition)


COC(=C=C(C)C=O)CCO
COC1=C(C(C)C=O)OCC1	242 ± 2
COC1=C(/C(C)=C\O)C1CO	264 ± 2
C/C(C=O)=C(\C)C(=O)CCO	272 ± 2  ([1,3] shift of a group)
C=O.COC(C)=C=C(C)C=O	401 ± 2  (loss of formaldehyde)


C=CN(C)C.CN(C)/C=C/Cl
C=C(C(Cl)[CH-][NH+](C)C)N(C)C	289 ± 3  (addition)


C=C=O.C=CO
C=C(O)CC=O	56 ± 1  (addition)
CC(=O)CC=O	89 ± 1  (addition)
C=COC(C)=O	153 ± 1  (addition)
C=COC(=C)O	156 ± 1  (addition)
C#COC(C)O	181 ± 1  (addition)


CC#CC(C)(C)CBr
CC#CCC(C)(C)Br	247 ± 3
Br.C=C=C1CC1(C)C	271 ± 2  (loss of hydrogen bromide)
CC#CC(C)(Br)CC	277 ± 2
Br.CC#CC1(C)CC1	303 ± 3  (loss of hydrogen bromide)
CC(C)(CBr)C1=CC1	330 ± 2